Computed reactions, easiest found (gas phase, no zero-point energy; products apart; closed-shell steps only; ±0.03 eV)

Reactions of O=[N+]([O-])N[C@H]1CCC[C@H]1O
→ [O-]/[N+](O)=N\[C@H]1CCC[C@H]1O: Ea = 1.80 eV   reaction energy 0.37 eV  ([1,3] hydrogen shift)
→ N=[N+]([O-])O.OC1C=CCC1: Ea = 2.38 eV   reaction energy 1.32 eV
→ N=C1CCCC1O.O=NO: Ea = 2.76 eV   reaction energy -0.06 eV
→ N=[N+]([O-])O[C@H]1CCC[C@H]1O: Ea = 3.15 eV   reaction energy 0.63 eV  ([1,3] shift of a group)

Reactions of CC[C@H]1CCC[C@@H]1OS(=O)(=O)O
→ CCC1C=CCC1.O=S(=O)(O)O: Ea = 1.84 eV   reaction energy 0.76 eV
→ CCC1CC2CC1OS2(=O)(O)O: Ea = 3.82 eV   reaction energy 1.84 eV
→ CC1C2CCCC2OS1(=O)(O)O: Ea = 3.85 eV   reaction energy 2.02 eV

Reactions of O=[N+]([O-])O[C@H]1CCC[C@@H]1C1CC1
→ O=C1CCCC1C1CC1.O=NO: Ea = 1.96 eV   reaction energy -0.96 eV

Reactions of [N-]=[N+]=N[C@H]1CCC[C@@H]1C(N)=O
→ NC(=O)C1C=CCC1.[N-]=[N+]=N: Ea = 2.00 eV   reaction energy 0.84 eV